Isomers by computed energy, kcal/mol (gas phase, electronic energies; best shapes found)

C=C=C(C#N)CC=C < C=C=C=C=NCC=C < C=C/C=N/C1=C=C1C
0.0, 35.8 ± 0.6, 49.3 ± 0.6

---

CCO/C(=C\Cl)C(C)=S < CCOC(=C=S)C(C)Cl < CCOC(=C=S)CCCl < C/C=[O+]/C(=C/[S-])C(C)Cl
0.0, 8.1 ± 0.6, 8.6 ± 0.6, 31.2 ± 2.1

---

N=C(O)CF < NC(F)C=O < N=CC(O)F < O[C@@H]1N[C@H]1F
0.0, 6.0 ± 0.3, 7.4 ± 0.3, 28.4 ± 0.3

---

C=NC1=C(C)C(=S)C1=C < C#C/C(N=C)=C(/C)C=S < C#C/C(=N\C)C(C)=C=S < C=C=C(N=C)C(C)=C=S < C#CC1(N=C)C(C)=C1S
0.0, 12.5 ± 0.6, 15.6 ± 0.6, 19.8 ± 0.6, 45.5 ± 0.6